Calculated reaction energies (electronic energies, gas phase; products apart; closed-shell steps only; ±0.6 kcal/mol)

reaction, reaction energy (kcal/mol)
F[C@H]1S[C@@]1(F)[C@H](F)Br >> FC(F)C(=S)C(F)Br  -4
F[C@H]1S[C@@]1(F)[C@H](F)Br >> F/C(S)=C(/F)C(F)Br  5
F[C@H]1S[C@@]1(F)[C@H](F)Br >> FC(Br)C(F)(F)C=S  -3
F[C@H]1S[C@@]1(F)[C@H](F)Br >> F/C(Br)=C(\F)C(F)S  8
F[C@H]1S[C@@]1(F)[C@H](F)Br >> F.F/C(Br)=C1/SC1F  22
F[C@H]1S[C@@]1(F)[C@H](F)Br >> FSC(F)/C(F)=C/Br  15
F[C@H]1S[C@@]1(F)[C@H](F)Br >> FS/C=C(/F)C(F)Br  13